Isomers, calculated energies in kcal/mol (gas phase, no zero-point energy; best shapes found; from a machine-learned potential, ±0.6 kcal/mol)

| isomer | energy |
|---|---|
| C=C(O)C(O)CC(=O)F | 0.0 |
| O=C1CO[C@H](F)C[C@H]1O | 0.8 |
| O[C@]12CO[C@H](F)C[C@H]1O2 | 18.8 |
| O=C(CO)C(O)/C=C/F | 20.3 |

| isomer | energy |
|---|---|
| COCC(CC=O)C(=S)S | 0.0 |
| COCC1CCOSC1=S | 7.1 |
| C=CC(COC)C(=S)SO | 11.8 |
| COCC1=C(S)SOCC1 | 12.7 |

| isomer | energy |
|---|---|
| C=C(Cl)C1C=NCN1C | 0.0 |
| C=NC/C(N=C)=C(/C)Cl | 10.8 |
| C=NC/C(=N/C)C(=C)Cl | 15.2 |
| C=NCCC(Cl)=C=NC | 22.3 |

| isomer | energy |
|---|---|
| COCCOC(=O)C(C)S | 0.0 |
| COCCOC(C)C(=O)S | 11.7 |
| COCCO[C@]1(O)S[C@H]1C | 23.6 |

| isomer | energy |
|---|---|
| C=CC(F)OCCl | 0.0 |
| C=C(CF)OCCl | 5.3 |
| FC1(OCCl)CC1 | 9.8 |